[3,3] sigmatropic shift, calculated barrier and reaction energy (gas phase, no zero-point energy; closed-shell steps only; ±0.7 kcal/mol)

barrier, reaction energy in kcal/mol
C#CCC(C#N)C#N → C=C=CN=C=CC#N: 49, 22
CC#CCC(C#N)P(C)C → C=C=C(C)N=C=CP(C)C: 51, 29
CC#CCOS(=O)(=O)[O-] → C=C=C(C)OS(=O)(=O)[O-]: 31, 0
C=CCC(C#N)OC(F)(F)F → C=CCN=C=COC(F)(F)F: 55, 35
N#Cc1ccc(CO[N+](=O)[O-])cc1 → C=C1C=CC(C#N)=CC1O[N+](=O)[O-]: 51, 31
C#CC(C)(O)SC(=C)C → CC(=S)CC=C=C(C)O: 23, -9